Lowest calculated barriers found (gas phase, no zero-point energy; reactants and products apart; from a machine-learned potential)

reaction, reaction energy, barrier (kcal/mol)
CC[C@H](C)[C@](C)(N)O>>CCC(C)C(C)=O.N  5.5 ± 0.6  40.7 ± 0.6
CC[C@H](C)[C@](C)(N)O>>C=C(N)C(C)CC.O  14.4 ± 0.6  53.6 ± 0.6
CC[C@H](C)[C@](C)(N)O>>C=C(O)C(C)CC.N  16.6 ± 0.6  73.1 ± 0.6
CC[C@H](C)[C@](C)(N)O>>CC(N)=O.CCCC  -2.8 ± 0.6  78.5 ± 0.6
CC[C@H](C)[C@](C)(N)O>>C.CCC(C)C(=N)O  4.8 ± 0.6  96.5 ± 0.6
CC(=O)O/C=C/C=[SH+]>>CC(=[OH+])OC=C=CS  31.8 ± 0.6  37.7 ± 0.6
CC(=O)O/C=C/C=[SH+]>>CC(=O)/[O+]=C\CC=S  27.2 ± 0.6  55.6 ± 0.6
CC(=O)O/C=C/C=[SH+]>>C=C(O)O/C=C/C=[SH+]  21.2 ± 0.6  85.6 ± 0.6
CC(C)(/N=C/CCl)C(N)CO>>CC1(C)N[C@H](CCl)OC[C@H]1N  -10.6 ± 0.8  47.5 ± 0.8
CC(C)(/N=C/CCl)C(N)CO>>CC(C)=NCCCl.N=CCO  17.9 ± 0.8  55.2 ± 0.8
CC(C)(/N=C/CCl)C(N)CO>>CC(C)(N/C=C/Cl)C(N)CO  7.2 ± 0.8  66.8 ± 0.8
CC(C)(/N=C/CCl)C(N)CO>>CC(C)/N=C/CCl.N=CCO  19.8 ± 0.8  103.9 ± 0.8
CC(C)(/N=C/CCl)C(N)CO>>C=O.CC(C)(CN)/N=C/CCl  22.7 ± 0.8  104.3 ± 0.8
CS(=O)(=O)CN=C=S.O=CO>>C=S(=O)(CN=C=S)OC(O)O  45.9 ± 0.8  49.1 ± 0.8
CS(=O)(=O)CN=C=S.O=CO>>CS(=O)(=O)/C=N\C(=S)C(O)O  18.5 ± 0.8  54.5 ± 0.8
CS(=O)(=O)CN=C=S.O=CO>>CS(=O)(=O)/C=N\C(=S)OCO  19.7 ± 0.8  67.1 ± 0.8
CS(=O)(=O)CN=C=S.O=CO>>C=NC(=O)SC(O)OS(C)=O  12.8 ± 0.8  91.8 ± 0.8
C=CC1OCN1/N=C/C>>CC1C/C=C\OC/N=N\1  -10.2 ± 0.6  35.8 ± 0.7
C=CC1OCN1/N=C/C>>C=C/C=N/N=C/C.C=O  -3.0 ± 0.6  41.5 ± 0.6
C=CC1OCN1/N=C/C>>C=CC=O.C=N/N=C/C  -4.6 ± 0.6  44.8 ± 0.6
C=CC1OCN1/N=C/C>>C=C/C=N\N=C\C.C=O  -1.1 ± 0.6  45.0 ± 0.7
BO.S=C=NCc1ccccc1>>OBS/C=N/Cc1ccccc1  -33.6 ± 0.8  20.6 ± 0.8
S=C=NCBr>>C=NC(=S)Br  17.5 ± 0.4  45.2 ± 0.3
S=C=NCBr>>S=C/N=C/Br  17.4 ± 0.4  78.7 ± 0.3
S=C=NCBr>>BrSC1=NC1  38.3 ± 0.3  79.8 ± 2.1
S=C=NCBr>>SC1=NC1Br  34.4 ± 0.3  88.3 ± 0.3
OB(O)CN=C=S>>OB1CN=C(S)O1  10.3 ± 0.5  54.4 ± 0.5
OB(O)CN=C=S>>OB(O)SC1=NC1  24.5 ± 0.5  60.4 ± 0.5
OB(O)CN=C=S>>OB1CNC(=S)O1  -2.5 ± 0.5  64.4 ± 0.5
OB(O)CN=C=S>>C=NC=S.O=BO  48.1 ± 0.5  78.5 ± 0.5
OB(O)CN=C=S>>OB(O)/C=N\C=S  23.6 ± 0.5  86.6 ± 0.5
OB(O)CN=C=S>>OB(O)C1N=C1S  38.3 ± 0.5  88.7 ± 0.5